Calculated reactions, lowest barriers found (electronic energies, gas phase; reactants and products apart; closed-shell steps only)

**NC1=CC(Cl)O1.ONC1C=C1Br**

| product | barrier (eV) | reaction energy (eV) |
|---|---|---|
| N=C1O[C@H](Cl)[C@H]1[C@@H]1[C@@H](Br)[C@H]1NO | 0.72 ± 0.04 | -2.83 ± 0.04 |

---

**C#[N+][O-].NCc1ccccn1**

| product | barrier (eV) | reaction energy (eV) |
|---|---|---|
| O/N=C\NCc1ccccn1 | 0.64 ± 0.03 | -1.51 ± 0.03 |
| NCC1=C[C@H]2ON=C[C@H]2C=N1 | 0.91 ± 0.03 | -0.53 ± 0.03 |
| NCC1=C[C@H]2C=NO[C@H]2C=N1 | 0.99 ± 0.03 | -0.48 ± 0.03 |
| NCC1=[N+]=CC(/C=N\[O-])C=C1 | 1.06 ± 0.03 | 1.01 ± 0.09 |
| NC[C@]12C=C[C@H](C=N1)C=[N+]2[O-] | 1.52 ± 0.04 | 0.02 ± 0.04 |

---

**CC/N=N/C(=S)OC**

| product | barrier (eV) | reaction energy (eV) |
|---|---|---|
| CCN1N=C(OC)S1 | 1.35 ± 0.09 | 0.50 ± 0.02 |
| CC/N=N/C(=O)SC | 2.20 ± 0.03 | -0.65 ± 0.02 |
| CO/C(S)=N/N1CC1 | 2.28 ± 0.03 | 0.64 ± 0.02 |
| CC/N=N\C.O=C=S | 2.53 ± 0.02 | -0.54 ± 0.02 |

---

**C=C/C=C\OC.COc1ccccn1**

| product | barrier (eV) | reaction energy (eV) |
|---|---|---|
| COC1=C[C@H]2CC=C[C@@H](OC)[C@H]2C=N1 | 1.88 ± 0.04 | -0.09 ± 0.04 |

---

**C/C(=C/N)C(=O)C(Cl)OO**

| product | barrier (eV) | reaction energy (eV) |
|---|---|---|
| C/C(C=N)=C(/O)C(Cl)OO | 0.45 ± 0.03 | 0.33 ± 0.03 |

---

**CCCC(=N)Br.CN=C=NC#N**

| product | barrier (eV) | reaction energy (eV) |
|---|---|---|
| C/N=C(\N=C=N)C(C)CC(=N)Br | 3.21 ± 0.04 | -0.91 ± 0.04 |
| C/N=C(\CCCC(=N)Br)N=C=N | 3.28 ± 0.04 | -0.70 ± 0.04 |

---

**CC#Cc1ccccn1.O=[N+]([O-])O**

| product | barrier (eV) | reaction energy (eV) |
|---|---|---|
| CC1=C(c2ccccn2)ON(O)O1 | 1.37 ± 0.04 | -1.04 ± 0.04 |
| CC#CC1=C[C@H]2ON(O)O[C@H]2C=N1 | 2.04 ± 0.04 | 1.10 ± 0.04 |

---

**NC(=O)B1NO1.S=C1CCP1**

| product | barrier (eV) | reaction energy (eV) |
|---|---|---|
| NC1=[O+]P2CCC2S[B-]12NO2 | 0.63 ± 0.03 | -1.97 ± 0.03 |
| O=C(NC(=S)CCP)B1NO1 | 2.43 ± 0.03 | -0.87 ± 0.03 |